Partners for CC(=O)CCCl: lowest computed barriers found (gas phase, no zero-point energy; relative to separate molecules; from a machine-learned potential, ±3 kJ/mol)

hydrogen bromide: CC(O)(Br)CCCl, barrier 81 kJ/mol, ΔE -44 kJ/mol
ozone: CC1(CCCl)OOOO1, barrier 91 kJ/mol, ΔE +30 kJ/mol
2-methoxybutadiene: COC1=CCC(C)(CCCl)OC1, barrier 150 kJ/mol, ΔE -79 kJ/mol
silane: CC(CCCl)O[SiH3], barrier 158 kJ/mol, ΔE -161 kJ/mol
isoprene: C=C(CCCl)OC(C)C(=C)C, barrier 173 kJ/mol, ΔE -14 kJ/mol
1-methoxybutadiene: C/C=C\[C@H](OC)[C@H](Cl)CC(C)=O, barrier 208 kJ/mol, ΔE -77 kJ/mol